Easiest reactions found, calculated (gas phase, electronic energies; relative to separate molecules; products apart, ions in contact; closed-shell steps only)

CC(C)(N)OS
→ CC(C)=N.OS: barrier 40.9 ± 0.4 kcal/mol, energy change 16.4 ± 0.4 kcal/mol
→ C=C(C)N.OS: barrier 44.2 ± 0.4 kcal/mol, energy change 20.2 ± 0.4 kcal/mol
→ CC(C)=O.NS: barrier 53.2 ± 0.4 kcal/mol, energy change 4.0 ± 0.4 kcal/mol  (loss of acetone)
→ C.CC(=[NH2+])O[S-]: barrier 62.6 ± 0.5 kcal/mol, energy change 14.3 ± 0.4 kcal/mol  (loss of methane)
→ C.CC(=N)OS: barrier 101.2 ± 0.5 kcal/mol, energy change 11.8 ± 0.4 kcal/mol  (loss of methane)


Br.O=CC1=CC(=O)C=CC1=O
→ O=C1C=CC(=O)C(Br)/C1=C\O: barrier 9.4 ± 0.8 kcal/mol, energy change -11.7 ± 0.8 kcal/mol  (addition)
→ O=CC1=CC(=O)C=CC1(O)Br: barrier 17.1 ± 0.8 kcal/mol, energy change -11.2 ± 0.8 kcal/mol  (addition)
→ O=CC1=CC(O)(Br)C=CC1=O: barrier 20.1 ± 0.8 kcal/mol, energy change -7.0 ± 0.8 kcal/mol  (addition)
→ O=CC1=CC(=O)CC(Br)C1=O: barrier 44.7 ± 0.8 kcal/mol, energy change -13.7 ± 0.8 kcal/mol  (addition)


C=CC(NC(F)(F)F)C(=O)O
→ C/C=C/NC(F)(F)F.O=C=O: barrier 43.3 ± 0.8 kcal/mol, energy change -9.4 ± 0.8 kcal/mol  (loss of carbon dioxide)
→ C=CC(N=C(F)F)C(=O)O.F: barrier 61.9 ± 0.8 kcal/mol, energy change 23.6 ± 0.8 kcal/mol  (loss of hydrogen fluoride)
→ O=C(O)C1(NC(F)(F)F)CC1: barrier 64.0 ± 0.8 kcal/mol, energy change 2.0 ± 0.8 kcal/mol
→ C=C/C=N/C(F)(F)F.O.[C-]#[O+]: barrier 64.7 ± 0.8 kcal/mol, energy change 31.1 ± 0.8 kcal/mol
→ N=C(F)F.O=C(O)/C=C/CF: barrier 75.2 ± 0.8 kcal/mol, energy change 25.2 ± 0.8 kcal/mol
→ C[C@H]1[C@H](C(=O)O)N1C(F)(F)F: barrier 79.4 ± 0.8 kcal/mol, energy change 11.1 ± 0.8 kcal/mol


NCC(N)C=C=O
→ NC1C=C(O)NC1: barrier 36.2 ± 0.5 kcal/mol, energy change -8.5 ± 0.5 kcal/mol
→ NCC([NH3+])C#C[O-]: barrier 50.5 ± 0.5 kcal/mol, energy change 37.3 ± 0.5 kcal/mol  ([1,3] hydrogen shift)
→ C#CO.N=CCN: barrier 52.4 ± 0.5 kcal/mol, energy change 52.4 ± 0.5 kcal/mol
→ NCC1C=C(O)N1: barrier 65.1 ± 0.5 kcal/mol, energy change 15.4 ± 0.5 kcal/mol
→ NCC1CC(=O)N1: barrier 66.4 ± 0.5 kcal/mol, energy change -15.9 ± 0.5 kcal/mol
→ C=C=O.N=CCN: barrier 66.9 ± 0.5 kcal/mol, energy change 18.7 ± 0.5 kcal/mol  (loss of ketene)


CP(C)C(NC1CC1)C(=O)O
→ C=C(C)NC(C(=O)O)P(C)C: barrier 71.6 ± 2.1 kcal/mol, energy change -13.0 ± 0.8 kcal/mol
→ CP(C)/C=N/C1CC1.O.[C-]#[O+]: barrier 74.5 ± 0.8 kcal/mol, energy change 31.5 ± 0.8 kcal/mol
→ CP(C)[C@H]1N[C@H]2C[C@H]2C1(O)O: barrier 84.2 ± 0.8 kcal/mol, energy change 12.4 ± 0.8 kcal/mol
→ CP(C)CNC1CC1.O=C=O: barrier 84.3 ± 0.8 kcal/mol, energy change -2.8 ± 0.8 kcal/mol  (loss of carbon dioxide)


CONC(N)C(=O)O
→ CO.N=C(N)C(=O)O: barrier 55.4 ± 0.6 kcal/mol, energy change -31.5 ± 0.6 kcal/mol  (loss of methanol)
→ CON1C(N)C1(O)O: barrier 70.1 ± 0.6 kcal/mol, energy change 31.8 ± 0.6 kcal/mol
→ COC(N)NC(=O)O: barrier 70.2 ± 0.8 kcal/mol, energy change -48.8 ± 0.6 kcal/mol
→ CONC(N)=C(O)O: barrier 80.3 ± 0.6 kcal/mol, energy change 20.6 ± 0.6 kcal/mol  ([1,3] hydrogen shift)


CN1CC(N)OC1=O
→ CN(CC=N)C(=O)O: barrier 45.9 ± 0.6 kcal/mol, energy change 10.6 ± 0.6 kcal/mol
→ CN(/C=C/N)C(=O)O: barrier 59.1 ± 0.6 kcal/mol, energy change 10.8 ± 0.6 kcal/mol
→ CN(CC=O)C(N)=O: barrier 61.7 ± 0.6 kcal/mol, energy change 9.2 ± 0.6 kcal/mol
→ Cn1ccoc1=O.N: barrier 72.4 ± 0.6 kcal/mol, energy change 17.9 ± 0.6 kcal/mol  (loss of ammonia)
→ CN(C=O)CC(N)=O: barrier 80.5 ± 0.6 kcal/mol, energy change -2.0 ± 0.6 kcal/mol
→ COC1=NCC(N)O1: barrier 87.1 ± 0.6 kcal/mol, energy change 22.2 ± 0.6 kcal/mol  ([1,3] shift of a group)
→ CN(C)C(=O)OC=N: barrier 107.7 ± 0.6 kcal/mol, energy change 14.8 ± 0.6 kcal/mol


CC(=O)NC(OC(C)=O)C(=O)O
→ CC(=O)/N=C/C(=O)O.CC(=O)O: barrier 35.4 ± 0.8 kcal/mol, energy change 25.5 ± 0.8 kcal/mol  (loss of acetic acid)
→ CC(=O)OC(/N=C(\C)O)C(=O)O: barrier 47.9 ± 0.8 kcal/mol, energy change 14.3 ± 0.8 kcal/mol  ([1,3] hydrogen shift)
→ C=C(O)NC(OC(C)=O)C(=O)O: barrier 70.7 ± 0.8 kcal/mol, energy change 26.1 ± 0.8 kcal/mol  ([1,3] hydrogen shift)
→ CC(=O)NCOC(C)=O.O=C=O: barrier 79.4 ± 0.8 kcal/mol, energy change -8.4 ± 0.8 kcal/mol  (loss of carbon dioxide)


N#CCNC(CF)C(=O)O
→ C=NC(CF)C(=O)O.[C-]#[NH+]: barrier 61.1 ± 0.7 kcal/mol, energy change 40.1 ± 0.7 kcal/mol
→ N#CCN1C(CF)C1(O)O: barrier 64.1 ± 0.7 kcal/mol, energy change 34.2 ± 0.7 kcal/mol
→ C=C(NCC#N)C(=O)O.F: barrier 65.9 ± 0.7 kcal/mol, energy change 3.8 ± 0.7 kcal/mol  (loss of hydrogen fluoride)
→ N#CCNC(CF)=C(O)O: barrier 72.5 ± 0.7 kcal/mol, energy change 19.1 ± 0.7 kcal/mol  ([1,3] hydrogen shift)
→ N#CCNCCF.O=C=O: barrier 78.0 ± 0.7 kcal/mol, energy change -6.1 ± 0.7 kcal/mol  (loss of carbon dioxide)
→ OC1(O)N=C=CNC1CF: barrier 79.1 ± 0.7 kcal/mol, energy change 55.5 ± 0.7 kcal/mol
→ CF.N#CC/N=C/C(=O)O: barrier 114.2 ± 0.7 kcal/mol, energy change 24.8 ± 0.7 kcal/mol  (loss of fluoromethane)


Nc1ccccc1.O=C1C=CC(=O)C(Br)=C1
→ N=C1C=CC=C[C@H]1[C@@H]1CC(=O)C=C(Br)C1=O: barrier 32.6 ± 1.1 kcal/mol, energy change 6.5 ± 1.1 kcal/mol  (addition)
→ N=C1C=CC=C[C@H]1[C@]1(Br)CC(=O)C=CC1=O: barrier 43.1 ± 2.3 kcal/mol, energy change 6.0 ± 1.1 kcal/mol  (addition)


C[Si](C)(C)C1=CC(=O)C=CC1=O.F
→ C[Si](C)(C)C1=CC(O)(F)C=CC1=O: barrier 36.3 ± 0.9 kcal/mol, energy change -2.7 ± 0.9 kcal/mol  (addition)
→ C[Si](C)(C)[C@H]1C(=O)C=CC(=O)[C@@H]1F: barrier 50.5 ± 0.9 kcal/mol, energy change -4.6 ± 0.9 kcal/mol  (addition)
→ C[Si](C)(C)C1(F)CC(=O)C=CC1=O: barrier 50.5 ± 0.9 kcal/mol, energy change -1.5 ± 0.9 kcal/mol  (addition)
→ C[Si](C)(C)C1=CC(=O)CC(F)C1=O: barrier 52.5 ± 0.9 kcal/mol, energy change -5.3 ± 0.9 kcal/mol  (addition)
→ C[Si](C)(C)/C=C/C(=O)/C=C\C(=O)F: barrier 65.6 ± 0.9 kcal/mol, energy change 6.7 ± 0.9 kcal/mol


COCO[S+](C)COC
→ C=O.C[O+](C)CS(C)=O: barrier 81.6 ± 0.7 kcal/mol, energy change 30.0 ± 0.6 kcal/mol  (loss of formaldehyde)